Computed reactions and barriers (gas phase, no zero-point energy; products apart, ions in contact; closed-shell steps only)

CC12C[CH:1]=[C:2](O1)[CH2:3]2 → C[C@]12C[C@H:1]([C:2]O1)[CH2:3]2 ([1,2] shift of a group): broken C2–C3; formed C1–C3; Ea = 0.54 ± 0.01 eV, reaction energy -1.23 ± 0.01 eV


C=CC#C/[C:1](C[OH:3])=[CH:2]\C → C=CC#C[C:1]1([CH2:2]C)C[O:3]1 (rearrangement): broken O3–H4; formed C1–O3, C2–H4; Ea = 3.12 ± 0.02 eV, reaction energy 0.62 ± 0.02 eV

C=C[C:1]#[C:2]/C(=C\C)C[OH:3] → C=C/[CH:1]=[C:2]1\C(=C/C)C[O:3]1 (rearrangement): broken O3–H4; formed C1–H4, C2–O3; Ea = 3.56 ± 0.02 eV, reaction energy -0.10 ± 0.02 eV

C=CC#C/[C:1](=C\C)[CH2:2][OH:3] → C=CC#C/[CH:1]=C\C.[CH2:2]=[O:3] (loss of formaldehyde): broken C1–C2, O3–H4; formed C1–H4; Ea = 3.82 ± 0.02 eV, reaction energy 0.87 ± 0.02 eV

C=C[C:1]#C/C(C[OH:3])=[CH:2]\C → C=C[C:1]1=C=C([CH2:2]C)C[O:3]1 (rearrangement): broken O3–H4; formed C1–O3, C2–H4; Ea = 4.26 ± 0.02 eV, reaction energy 0.96 ± 0.02 eV


CC[Si@H]1CO[C@H]2[O:1][C@:2]21[OH:3] → CC[Si@H]1CO[C@@H]([OH:1])[C:2]1=[O:3] (rearrangement): broken O1–C2, O3–H4; formed O1–H4; Ea = 1.53 ± 0.03 eV, reaction energy -0.58 ± 0.03 eV

CC[Si@@H]1CO[C@@H:1]2[O:2][C@:3]12[OH:4] → CC[Si@@H]1CO[C@@H:1]([OH:4])[C:3]1=[O:2] (rearrangement): broken C1–O2, C3–O4; formed C1–O4; Ea = 1.56 ± 0.03 eV, reaction energy -0.54 ± 0.03 eV

CC[Si@H]1CO[C@H:1]2[O:2][C@@:3]12[OH:4] → CC[SiH]1CO[C:1](=[O:2])[C:3]1=[O:4].[H:5][H:6] (loss of hydrogen): broken C1–H5, O2–C3, O4–H6; formed H5–H6; Ea = 2.53 ± 0.03 eV, reaction energy 0.19 ± 0.03 eV

CC[Si@@H:1]1CO[C@@H:2]2[O:3][C@:4]12O → CC[Si-:1]1CO[CH2:2][C:4](=[OH+])[O:3]1 (rearrangement): broken Si1–C4, Si1–H5, C2–O3; formed Si1–O3, C2–H5; Ea = 2.76 ± 0.03 eV, reaction energy 0.03 ± 0.03 eV

CC[Si@H]1CO[C@H:1]2O[C@@:2]12[OH:3] → CC[SiH]1CO[CH2:1]O[C:2]1=[O:3] (rearrangement): broken C1–C2, O3–H4; formed C1–H4; Ea = 3.27 ± 0.03 eV, reaction energy -1.00 ± 0.03 eV


CO[C:2]([O-])(/[CH:1]=C/C(F)(F)F)[F:3] → CO[C:2]([O-])=[C:1]=CC(F)(F)F.[FH:3] (loss of hydrogen fluoride): broken C1–H4, C2–F3; formed H4–F3; Ea = 0.40 ± 0.03 eV, reaction energy 0.18 ± 0.03 eV

COC(F)(/[CH:1]=C/C(F)(F)F)[O-:2] → COC(F)(/[C-:1]=C/C(F)(F)F)[OH:2] ([1,3] hydrogen shift): broken C1–H3; formed O2–H3; Ea = 2.17 ± 0.03 eV, reaction energy 1.53 ± 0.03 eV


C[C@H:1]1[O:2]C=C(Br)[C@@H:3]1C=O → C[CH2:1]/[C:3](C=O)=C(/Br)C=[O:2] (rearrangement): broken C1–O2, C3–H4; formed C1–H4; Ea = 2.72 ± 0.03 eV, reaction energy 0.02 ± 0.03 eV

O=C[C@@H]1[C@@H:2]([CH3:1])[O:3]C=[C:4]1Br → O=C[C@H]([CH:2]=[CH2:1])[C@@H:4](Br)C=[O:3] (rearrangement): broken C1–H5, C2–O3; formed C4–H5; Ea = 3.08 ± 0.03 eV, reaction energy 0.20 ± 0.03 eV

C[C@H:1]1[O:2]C=[C:3](Br)[C@@H:4]1C=O → C/[CH:1]=[C:4](/C=O)[CH:3](Br)C=[O:2] (rearrangement): broken C1–O2, C4–H5; formed C3–H5; Ea = 3.08 ± 0.03 eV, reaction energy -0.13 ± 0.03 eV


[O-][c:1]1[o:2][c:3]#[n+:4][c:5]1CF → FC[C:5]#[N:4].[O+:2]#[C-:3].[O+]#[C-:1] (fragmentation): broken C1–O2, C1–C5, C3–N4; Ea = 0.52 ± 0.03 eV, reaction energy -2.06 ± 0.02 eV


CN[C:1](C=O)([CH3:2])[O:3]C#[C:4]SC → CN[C:1](C=O)=[CH2:2].CS[CH:4]=C=[O:3] (fragmentation): broken C1–O3, C2–H5; formed C4–H5; Ea = 0.48 ± 0.03 eV, reaction energy -0.90 ± 0.03 eV

CN[C:1](C)([CH:2]=O)[O:3]C#[C:4]SC → CN[C:1](C)=[C:2]=O.CS[CH:4]=C=[O:3] (fragmentation): broken C1–O3, C2–H5; formed C4–H5; Ea = 1.49 ± 0.04 eV, reaction energy -0.21 ± 0.03 eV


C=C=Cc1nc[nH:1][n:2]1 → C=C=Cc1nc[n:1][nH:2]1 ([1,5] hydrogen shift): broken N1–H3; formed N2–H3; Ea = 2.26 ± 0.02 eV, reaction energy -0.06 ± 0.02 eV

C(=Cc1nc[nH][n:2]1)=[CH2:1] → C(/C=C1/N=CN[NH:2]1)#[CH:1] ([1,5] hydrogen shift): broken C1–H3; formed N2–H3; Ea = 2.54 ± 0.02 eV, reaction energy 1.30 ± 0.02 eV

C=C=Cc1n[cH:1][nH:2]n1 → C=C=C/C(=N/[NH2:2])[N+]#[C-:1] (rearrangement): broken C1–N2, C1–H3; formed N2–H3; Ea = 3.94 ± 0.02 eV, reaction energy 1.97 ± 0.02 eV